Easiest reactions found, calculated (gas phase, electronic energies; products apart, ions in contact; closed-shell steps only; machine-learned potential, ±0.8 kcal/mol)

# CCC(=S)CC(C)(C)NCBr
- C=[NH+]C(C)(C)CC(=S)CC.[Br-]: Ea = 21.7 kcal/mol   reaction energy 7.9 kcal/mol
- C=C(S)CC.CC(C)=NCBr: Ea = 36.7 kcal/mol   reaction energy 23.9 kcal/mol
- C=C(C)NCBr.C=C(S)CC: Ea = 47.9 kcal/mol   reaction energy 23.5 kcal/mol
- C/C=C(\S)CC(C)(C)NCBr: Ea = 69.5 kcal/mol   reaction energy 3.2 kcal/mol
- CCC(=S)CC(C)(C)[NH2+][CH-]Br: Ea = 84.3 kcal/mol   reaction energy 55.4 kcal/mol

# C=C1CNC(=C)S1
- C=C1CN=C(C)S1: Ea = 59.3 kcal/mol   reaction energy -13.3 kcal/mol
- C=C=NCC(=C)S: Ea = 64.0 kcal/mol   reaction energy 23.0 kcal/mol
- C=C1CC(=S)CN1: Ea = 71.3 kcal/mol   reaction energy -1.7 kcal/mol
- C=C=NCC(C)=S: Ea = 73.1 kcal/mol   reaction energy 19.9 kcal/mol